Calculated reactions, lowest barriers found (gas phase, no zero-point energy; reactants and products apart; closed-shell steps only; ±0.8 kcal/mol)

Reactions of C=CCC1NS1.C=COC=O

| product | barrier (kcal/mol) | reaction energy (kcal/mol) | kind |
|---|---|---|---|
| O=CCC[C@H](C=O)C[C@H]1NS1 | 40.0 | -28.7 |  |
| C=COCOC/C=C/C1NS1 | 52.8 | +3.9 | addition |

Reactions of C[C@H]1C[C@@H](F)NN1

| product | barrier (kcal/mol) | reaction energy (kcal/mol) | kind |
|---|---|---|---|
| CC1CC=NN1.F | 40.9 | +4.4 | loss of hydrogen fluoride |